Computed reactant, transition state and product (electronic energies, gas phase; from a machine-learned potential, ±0.02 eV)

CC1(S)[BH2-][S+]1CN → CC(S)[BH2-]SC=[NH2+]

Reactant (Å):
B -0.5 1.3 -0.0
C -0.3 0.2 1.1
C -1.5 -0.2 1.9
S 1.3 0.0 1.8
S -0.6 -0.6 -0.6
C 1.0 -0.8 -1.4
N 1.0 -0.2 -2.7
H -1.6 1.8 -0.1
H 0.5 1.8 -0.5
H -1.5 0.5 2.8
H -1.4 -1.2 2.3
H -2.4 -0.1 1.4
H 1.1 -1.2 2.4
H 1.7 -0.3 -0.7
H 1.2 -1.8 -1.5
H 1.0 0.8 -2.6
H 1.8 -0.4 -3.2

Transition state (Å), 1.38 eV above it:
B -0.8 1.3 -0.3
C -0.0 0.3 0.8
C -0.8 -0.6 1.7
S 1.5 0.9 1.3
S -1.4 -0.0 -1.6
C 0.2 -0.8 -1.4
N 1.2 -0.2 -2.1
H -1.7 1.8 0.3
H -0.0 2.0 -0.7
H -1.3 -0.0 2.5
H -0.2 -1.4 2.2
H -1.6 -1.1 1.1
H 1.7 0.1 2.3
H 0.3 -0.7 -0.2
H 0.2 -1.9 -1.5
H 1.2 0.8 -2.1
H 2.1 -0.6 -2.0

Product (Å), at -0.43 eV:
B -0.9 0.7 -0.3
C -0.1 0.0 0.9
C -0.9 0.1 2.2
S 1.5 0.9 1.1
S -1.3 -0.5 -1.8
C 0.3 -0.9 -2.4
N 1.4 -0.4 -1.9
H -2.0 1.0 -0.0
H -0.3 1.6 -0.8
H -1.1 1.1 2.5
H -0.3 -0.4 3.0
H -1.8 -0.5 2.1
H 2.1 0.0 1.9
H 0.1 -1.0 0.7
H 0.3 -1.5 -3.3
H 1.5 0.1 -1.1
H 2.3 -0.7 -2.4

Changing bonds at start, saddle and product (Å; atoms numbered as listed): C2-S5 1.90, 2.75, 2.98; C6-H14 1.09, 1.22, 3.09; C2-H14 2.76, 1.46, 1.09


COC1=C(O)CC=N1 → COC1=NCC=C1O ([1,5] hydrogen shift)

Reactant (Å):
C -0.6 0.8 -2.3
O 0.0 1.1 -1.1
C 0.1 0.2 -0.2
C 0.5 0.5 1.1
O 0.9 1.6 1.7
C 0.3 -0.8 1.9
C -0.2 -1.7 0.8
N -0.3 -1.1 -0.4
H -0.6 1.6 -3.0
H -1.7 0.5 -2.1
H -0.1 -0.1 -2.8
H 0.9 2.3 1.0
H 1.3 -1.2 2.2
H -0.3 -0.8 2.7
H -0.4 -2.8 0.9

Transition state (Å), 1.10 eV above it:
C -0.8 0.8 -2.2
O -0.1 1.2 -1.0
C 0.1 0.2 -0.1
C 0.7 0.4 1.1
O 1.3 1.5 1.5
C 0.6 -0.8 1.8
C -0.2 -1.7 0.8
N -0.5 -1.0 -0.3
H -0.8 1.7 -2.9
H -1.8 0.5 -2.0
H -0.2 0.0 -2.8
H 1.2 2.2 0.9
H 1.1 -1.1 2.7
H -0.7 -1.1 1.9
H -0.3 -2.7 1.0

Product (Å), at -0.59 eV:
C -0.8 0.9 -2.2
O 0.0 1.2 -1.0
C 0.0 0.2 -0.1
C 0.8 0.4 1.1
O 1.5 1.5 1.4
C 0.6 -0.7 1.8
C -0.3 -1.6 1.0
N -0.6 -0.9 -0.2
H -0.8 1.8 -2.8
H -1.8 0.7 -1.9
H -0.4 0.1 -2.7
H 1.4 2.1 0.6
H 1.1 -1.0 2.8
H -1.2 -1.8 1.6
H 0.2 -2.6 0.8

Changing bonds at start, saddle and product (Å; atoms numbered as listed): C6-H14 1.09, 1.30, 2.17; C7-H14 2.16, 1.34, 1.09


CC/N=C(/CC)CF → C=C.CCC(=N)CF (loss of ethylene)

Reactant (Å):
C 2.7 0.6 -1.3
C 1.5 1.1 -0.5
N 0.3 0.4 -0.8
C -0.3 -0.3 0.0
C -1.6 -1.0 -0.4
C -2.8 -0.4 0.3
C 0.1 -0.4 1.5
F -0.1 0.8 2.2
H 2.5 0.6 -2.3
H 3.6 1.2 -1.1
H 2.9 -0.4 -1.0
H 1.8 1.1 0.6
H 1.4 2.2 -0.7
H -1.5 -2.0 -0.1
H -1.6 -0.9 -1.5
H -2.7 -0.4 1.4
H -2.9 0.7 -0.0
H -3.7 -0.9 0.0
H -0.5 -1.1 2.0
H 1.1 -0.7 1.6

Transition state (Å), 2.92 eV above it:
C 2.6 0.6 -1.1
C 1.7 1.4 -0.1
N 0.4 0.8 -0.6
C -0.2 -0.1 0.2
C -1.2 -1.0 -0.5
C -2.7 -0.6 -0.1
C 0.0 -0.3 1.6
F -0.1 0.9 2.3
H 0.9 0.4 -1.6
H 3.2 1.2 -1.8
H 2.9 -0.4 -0.9
H 1.9 1.2 0.9
H 1.7 2.4 -0.3
H -1.1 -2.0 -0.2
H -1.1 -0.9 -1.6
H -2.8 -0.7 0.9
H -2.9 0.4 -0.5
H -3.4 -1.3 -0.6
H -0.6 -1.0 2.0
H 1.1 -0.6 1.8

Product (Å), at +0.79 eV:
C 2.8 -0.0 0.3
C 2.6 0.9 1.2
N -0.4 1.7 -0.6
C -0.6 0.5 -0.2
C -0.8 -0.7 -1.0
C -2.2 -1.1 -1.2
C -0.8 0.3 1.3
F -0.7 1.5 2.0
H -0.3 1.7 -1.6
H 2.4 0.1 -0.7
H 3.6 -0.8 0.4
H 3.1 0.8 2.2
H 1.9 1.7 1.1
H -0.2 -1.5 -0.6
H -0.3 -0.5 -2.0
H -2.7 -1.4 -0.3
H -2.8 -0.3 -1.7
H -2.3 -2.0 -1.9
H -1.8 -0.2 1.5
H -0.0 -0.4 1.6

Bond lengths, start to saddle to product (Å; atoms in order): C1-H9 1.09, 1.71, 4.07; C2-N3 1.45, 1.51, 3.60; N3-H9 2.63, 1.16, 1.02